Loss of methanethiol, calculated barrier and reaction energy (electronic energies, gas phase; products apart; closed-shell steps only; machine-learned potential)

(barrier, reaction energy; kJ/mol)
CN(O)CS → CN=O.CS: 437 ± 1, +97 ± 1
BNC(CC)(CCC)SC → BN/C(=C/CC)CC.CS: 244 ± 3, +84 ± 3
CC[C@H](N=N)[C@@](C)(S)CS → CCC(N=N)C(C)=S.CS: 324 ± 3, +80 ± 3
CSC(O)(CCCl)C(C)=O → CC(=O)C(=O)CCCl.CS: 206 ± 3, +63 ± 3
C=C(NC(C)NC)SC → C=C=NC(C)NC.CS: 265 ± 3, +104 ± 3
CSC(=O)C1CC1 → CS.O=C=C1CC1: 321 ± 2, +205 ± 2